Easiest computed reactions found for O=C(F)CC(F)F, by partner (electronic energies, gas phase; reactants and products apart; ±0.7 kcal/mol)

- dimethylamine → CN(C)C(=O)CC(F)F.F (barrier 11.1 kcal/mol, reaction energy -13.0 kcal/mol)
- hydroxyborane → OBOC(F)CC(F)F (barrier 19.2 kcal/mol, reaction energy -44.0 kcal/mol)
- methylamine → CNC(O)(F)CC(F)F (barrier 23.5 kcal/mol, reaction energy -10.4 kcal/mol)
- isoprene → CC1=CCOC(F)(CC(F)F)C1 (barrier 29.9 kcal/mol, reaction energy -18.4 kcal/mol)
- aniline → N=C1C=CC=C[C@H]1[C@@](O)(F)CC(F)F (barrier 32.0 kcal/mol, reaction energy 18.4 kcal/mol)